Loss of isocyanic acid, calculated (gas phase, no zero-point energy; products apart; closed-shell steps only)

barrier, reaction energy in kcal/mol
CNC(C)(OC)N(C)OC#N | C=NC(C)(NC)OC.N=C=O | 22.2 ± 0.8 | -43.9 ± 0.8
CCC(C)C(=C=S)OC#N | CCC(C)=C=C=S.N=C=O | 36.6 ± 2.1 | -13.5 ± 0.7
CC1CPC(=N)ON1 | CC1CPN1.N=C=O | 47.9 ± 2.1 | -31.6 ± 0.6
CCC(=C=C(C)N)C(N)=O | CCC#CC(C)N.N=C=O | 63.6 ± 0.7 | 23.7 ± 0.7
CN=C=CN=C=O | C#CN=C.N=C=O | 73.5 ± 0.5 | 24.9 ± 0.5
CC/C=C(\C)C(N)=O | C/C=C\CC.N=C=O | 76.1 ± 0.6 | 18.8 ± 0.6
CC1(N=C=O)CC1 | C=C1CC1.N=C=O | 78.0 ± 0.5 | 30.6 ± 0.5
CCC(=C=C(C)N)C(N)=O | CCC=C=C(C)N.N=C=O | 78.8 ± 0.7 | 21.3 ± 0.7
N=C(O)CP1CO1 | CP1CO1.N=C=O | 83.3 ± 0.5 | 4.7 ± 0.5
CC1(N=C=O)CC1 | CC1=CC1.N=C=O | 84.7 ± 0.5 | 42.0 ± 0.5